[1,3] shift of a group, calculated (electronic energies, gas phase; closed-shell steps only)

(barrier, reaction energy; kcal/mol)
C=C(OC)C(S)Cl → CCC(=O)C(S)Cl: 77.2 ± 0.5, -21.1 ± 0.5
CCC(=C=O)CCCOC → C=C(CC)C(=O)CCOC: 83.6 ± 0.4, -7.0 ± 0.4
C#C/C=C\C1=C=NCC1C → C#C/C=C\[C@]1(C#N)C[C@H]1C: 16.1 ± 2.1, -51.5 ± 2.1
CNC(C)(O)C(=C=N)N(C)O → CNC(C)(O)/C(=N\O)C(C)=N: 72.8 ± 0.8, -27.6 ± 0.8
O=CSC=S → S=COC=S: 33.1 ± 0.4, 11.2 ± 0.4
CBN(C)/C(Cl)=C\Br → C[BH-](Cl)[N+](C)=C=CBr: 36.5 ± 0.6, 14.0 ± 0.6
C=CSC1=NCCC1 → C=CN1CCCC1=S: 52.2 ± 0.6, -12.3 ± 0.6
OB(O)/C=C/C(F)F → OB(O)C(F)/C=C\F: 75.8 ± 0.6, 11.5 ± 0.6
COC[NH+]1CC1C → CC1CNC[O+]1C: 31.3 ± 0.5, -0.4 ± 0.5
CCC(=C=C(Cl)Br)CC → C=C(CC)/C(C)=C(/Cl)Br: 87.9 ± 0.6, -11.9 ± 0.6